Easiest reactions found, calculated (electronic energies, gas phase; products apart; closed-shell steps only; machine-learned potential, ±0.5 kcal/mol)

# CC1CCP(F)O1
- C=CCCP(O)F: barrier 62.9 kcal/mol, reaction energy 14.4 kcal/mol
- CC1CC=PO1.F: barrier 65.9 kcal/mol, reaction energy 45.6 kcal/mol  (loss of hydrogen fluoride)
- C/C=C/CP(O)F: barrier 70.1 kcal/mol, reaction energy 12.1 kcal/mol
- CC(O)C/C=P\F: barrier 80.3 kcal/mol, reaction energy 37.9 kcal/mol
- C[C@@H]1C[C@H](F)PO1: barrier 98.8 kcal/mol, reaction energy 41.3 kcal/mol